Calculated reactions, lowest barriers found (gas phase, electronic energies; reactants and products apart; closed-shell steps only; from a machine-learned potential, ±0.7 kcal/mol)

# CC(=O)NCN=C=S.CNC

| product | barrier (kcal/mol) | reaction energy (kcal/mol) | kind |
|---|---|---|---|
| CN(C)C(C)(O)NCN=C=S | 38.6 | 1.7 | addition |

# CC(C)CN=C=S.CNC

| product | barrier (kcal/mol) | reaction energy (kcal/mol) | kind |
|---|---|---|---|
| CC(C)C/N=C(/S)N(C)C | 26.4 | -2.3 | addition |
| CN/C(=N\CC(C)C)SC | 69.3 | -10.5 |  |

# CNC.NCN=C=S

| product | barrier (kcal/mol) | reaction energy (kcal/mol) | kind |
|---|---|---|---|
| CNC/C(S)=N\CN | 78.2 | -3.1 | addition |

# CBC.CC(=O)NCN=C=S

| product | barrier (kcal/mol) | reaction energy (kcal/mol) | kind |
|---|---|---|---|
| CB(C)S/C=N/CNC(C)=O | 9.5 | -31.2 | addition |

# CBC.COC(=O)CN=C=S

| product | barrier (kcal/mol) | reaction energy (kcal/mol) | kind |
|---|---|---|---|
| COC(=O)C/N=C/SB(C)C | 9.3 | -31.2 | addition |
| COC(CN=C=S)OB(C)C | 9.7 | -39.7 | addition |
| C.CB(C)OC(=O)CN=C=S | 54.7 | -49.0 |  |
| COC1C=N/C(=[S+]\[BH-](C)C)O1 | 64.0 | 17.7 |  |

# CBC.CCCN=C=S

| product | barrier (kcal/mol) | reaction energy (kcal/mol) | kind |
|---|---|---|---|
| CCCN(C=S)B(C)C | 5.3 | -46.0 | addition |
| C[BH-](C)[SH+]C1=NCCC1 | 73.9 | -3.4 |  |

# CBC.S=C=NCCCl

| product | barrier (kcal/mol) | reaction energy (kcal/mol) | kind |
|---|---|---|---|
| CB(C)S/C=N/CCCl | 9.8 | -31.8 | addition |
| CBS/C(C)=N\CCCl | 32.2 | -26.4 |  |
| CBC/C(S)=N\CCCl | 71.5 | -4.0 | addition |

# CBC.CS(=O)CN=C=S

| product | barrier (kcal/mol) | reaction energy (kcal/mol) | kind |
|---|---|---|---|
| CBS/C(C)=N/CS(C)=O | 30.1 | -26.1 |  |
| C[BH-](C)/[S+]=C/N=C\S(C)=O | 80.9 | 11.4 | addition |